Isomers, calculated energies in kcal/mol (electronic energies, gas phase; best shapes found; from a machine-learned potential, ±1 kcal/mol)

isomer,energy
N#C[C@@H]1C(=O)NC(=O)[C@H]1OC(F)(F)F,0.0
N#CC1=C(O)NC(=O)C1OC(F)(F)F,12.8
N#CC(COC(F)(F)F)C(=O)N=C=O,13.3
N#C[C@@H]1C(=O)N=C(O)[C@H]1OC(F)(F)F,14.6
N#C[C@@H]1C(O)=NC(=O)[C@H]1OC(F)(F)F,15.3
N=C=C1C(=O)NC(=O)C1OC(F)(F)F,15.9
N#CC1C(=O)NC(O)=C1OC(F)(F)F,21.8
N#CC(=C=O)C(OC(F)(F)F)C(N)=O,22.4